Computed reactions and barriers (gas phase, electronic energies; relative to separate molecules; ±0.4 kcal/mol)

C(#[CH:1])[SiH3:2].[CH:3]#[N:4] → C(=[CH:1][CH:3]=[NH:4])=[SiH2:2] (addition): broken Si2–H5; formed C1–C3, H5–N4; barrier 43.0 kcal/mol   reaction energy 10.7 kcal/mol

C(#[CH:1])[SiH3:2].[CH:3]#[N:4] → C(=[CH:1][N:4]=[CH2:3])=[SiH2:2] (addition): broken Si2–H5; formed C1–N4, H5–C3; barrier 46.4 kcal/mol   reaction energy 18.0 kcal/mol

C#C[SiH3:1].[CH:2]#[N:3] → C#C[SiH2:1][N:3]=[CH2:2] (addition): broken Si1–H4; formed Si1–N3, H4–C2; barrier 53.4 kcal/mol   reaction energy -20.9 kcal/mol

C#[C:1][SiH3:2].[CH:3]#[N:4] → C#[C:1]/[CH:3]=[N:4]\[SiH3:2] (two become one): broken C1–Si2; formed C1–C3, Si2–N4; barrier 62.2 kcal/mol   reaction energy -9.2 kcal/mol

[C:1](#[CH:2])[SiH3:3].[CH:4]#[N:5] → [CH:1]1=[CH:2][CH:4]=[N:5][SiH2:3]1 (two become one): broken Si3–H6; formed C1–H6, C2–C4, Si3–N5; barrier 65.2 kcal/mol   reaction energy -48.9 kcal/mol